Computed activation energies (gas phase, electronic energies; ±2 kJ/mol)

reaction, barrier (kJ/mol)
O=C(Cl)C1=C(F)CC1>>C=C(F)C(=C)C(=O)Cl  151
O=C(Cl)C1=C(F)CC1>>O=C=C1CCC1(F)Cl  195
O=C(Cl)C1=C(F)CC1>>Cl.O=C=C1CC=C1F  220
O=C(Cl)C1=C(F)CC1>>FC1=C(Cl)CC1.[C-]#[O+]  274
O=C(Cl)C1=C(F)CC1>>O/C(Cl)=C1\CC=C1F  348
O=C(Cl)C1=C(F)CC1>>O=C(Cl)C(F)=C1CC1  480
C=C(Cl)N(N)C(C)C>>C/C(Cl)=N\N.C=CC  221
C=C(Cl)N(N)C(C)C>>C=C1[NH2+]N1C(C)C.[Cl-]  269